Calculated relative energies of isomers, kcal/mol (gas phase, no zero-point energy; best shapes found; from a machine-learned potential, ±0.7 kcal/mol)

C[C@@H]1N[C@H](C)N(C)[C@@H]1C(=N)S < C[C@@H]1N[C@@H](C)N(C)[C@@H]1C(=N)S < C/C=N/C(C)N(C)/C=C(\N)S
0, 2, 19

---

NC1(F)CCNC1 < C=CC(N)(F)CN < NC/C(N)=C/CF < C[C@@H]1NC[C@]1(N)F
0, 10, 13, 17

---

N=C(ON)C(=O)/C=C\S < N=C(ON)/C(O)=C/C=S < N=C(ON)C(=O)CC=S < N=C(ON)C(C=O)C=S < N=C(ON)C1C=CSO1
0, 1, 6, 9, 18

---

CN(C)CC(N)(O)S(C)(=O)=O < CN(C)CC([NH3+])([O-])S(C)(=O)=O < C=S(=O)(O)C(N)(O)CN(C)C
0, 17, 46

---

C/C=C1\SB1C < C/C=C1/SB1C < CB1C(=S)C1C
0, 1, 42

---

CC(=O)NCC(N)(O)S < CC(=O)NCC([NH3+])(O)[S-] < C[C@@]1(O)NC[C@@](N)(S)O1 < C/C(O)=N\CC(N)(O)S
0, 8, 11, 13

---

CS(=O)(=O)C(N)(O)CCC(=O)O < CS(=O)(=O)C1(N)CCC(O)(O)O1 < CS(=O)(=O)C1(O)CCC(O)(O)N1 < C=S(=O)(O)C(N)(O)CCC(=O)O
0, 6, 9, 46

---

CC(=O)C(N)(O)CC(F)(F)F < C=C(O)C(N)(O)CC(F)(F)F < C[C@@]1(O)O[C@]1(N)CC(F)(F)F
0, 13, 17

---

C[C@@H]1CC[C@@](N)(O)[C@@H](N)C1 < CC[C@@H](C)C[C@H](N)C(=N)O < CC(C[CH-][NH3+])CCC(=N)O
0, 13, 78

---

CC1=C(C(=O)F)NC1=O < CC1=C=C(F)ON=C1O < CC1=C=C(F)ONC1=O
0, 70, 74